Calculated relative energies of isomers, kJ/mol (electronic energies, gas phase; best shapes found; ±2 kJ/mol)

isomer,energy
C=C(O)C=C=S,0
OC1=C[C]SC1,67
OC1=CC#[SH]=C1,188

isomer,energy
CCC(=O)OCCN,0
CCC1(N)OCCO1,44
CCC(=N)OCCO,50
CC1(N)COCCO1,67